Lowest calculated barriers found (gas phase, no zero-point energy; relative to separate molecules; products apart, ions in contact)

C=[N+](C)[O-].c1coc(C2CS2)c1
  CN1CSCC(c2ccco2)O1   barrier 30.0 ± 2.2 kcal/mol   ΔE -29.1 ± 0.8 kcal/mol
  CN1CO/C(C2CS2)=C\C=C/O1   barrier 72.9 ± 1.0 kcal/mol   ΔE -0.1 ± 0.8 kcal/mol
C=[N+](C)[O-].c1csc(C2CS2)c1
  C=NC.O=S1CC1c1cccs1   barrier 50.5 ± 0.9 kcal/mol   ΔE -15.0 ± 0.9 kcal/mol  (substitution at oxygen)
C#CCC1CS1.O=[O+][O-]
  C1=C(CC2CS2)OOO1   barrier 7.4 ± 0.7 kcal/mol   ΔE -63.3 ± 0.6 kcal/mol  ([3+2] cycloaddition)
  C#CCC1=[S+]C1.[O-]OO   barrier 23.4 ± 2.1 kcal/mol   ΔE 18.3 ± 2.1 kcal/mol  (hydrogen transfer between molecules)
  C#CCC1C=[S+]1.[O-]OO   barrier 24.0 ± 2.1 kcal/mol   ΔE 18.6 ± 2.1 kcal/mol  (hydrogen transfer between molecules)
  C#CCC1(OOO)CS1   barrier 24.2 ± 2.1 kcal/mol   ΔE -45.1 ± 0.6 kcal/mol  (addition)
  C#CCC1COOOS1   barrier 38.2 ± 2.1 kcal/mol   ΔE -46.5 ± 0.7 kcal/mol